[1,3] hydrogen shift, calculated (gas phase, no zero-point energy; closed-shell steps only)

barrier, reaction energy in kJ/mol
CC(=O)OCC(=N)[O-] | CC(=O)O/C=C(/N)[O-] | 223 ± 2 | 69 ± 2
NC(=O)C1(O)CSOC1=O | N=C(O)C1(O)CSOC1=O | 216 ± 3 | 58 ± 3
FC1=C(Br)C1 | FC1=CC1Br | 369 ± 2 | -27 ± 1
CSN=C=C(C)O | CS/N=C/C(C)=O | 166 ± 2 | -113 ± 2
CN=C=C(Br)P/C(C)=N/C | C/N=C/C(Br)=P/C(C)=N/C | 200 ± 3 | -34 ± 3
BC(C)(C)C(=N)CCC | BC(C)(C)/C(N)=C\CC | 278 ± 3 | 21 ± 3